Computed reactions and their energies (gas phase, electronic energies; products apart; closed-shell steps only; machine-learned potential)

Cc1ccc(/C=C/C(=O)CC#N)cc1
  Cc1ccc(/C=C/C(O)=C/C#N)cc1   reaction energy +1.1 ± 1.0 kcal/mol
O=C(/C=C\C1CCC1)Cc1ccncc1
  O/C(=C\C=C1CCC1)Cc1ccncc1   reaction energy +5.9 ± 1.1 kcal/mol
C=CC/C=C\C(=O)Cc1ccc(C#N)cc1
  N#Cc1ccc(CC2(O)C=CC=CC2)cc1   reaction energy -13.8 ± 1.1 kcal/mol
  C#C.C=CCC(=O)Cc1ccc(C#N)cc1   reaction energy +39.4 ± 1.1 kcal/mol
  C=C/C=C/C=C=O.Cc1ccc(C#N)cc1   reaction energy +18.9 ± 1.1 kcal/mol
CC(=O)/C=C\CF
  C/C(O)=C/C=C/F   reaction energy +7.1 ± 0.5 kcal/mol
  C.O=C=C/C=C/F   reaction energy +25.4 ± 0.5 kcal/mol
C=CC(=O)CN(C)C
  C/C=C(/[O-])C=[N+](C)C   reaction energy +21.6 ± 0.6 kcal/mol
  C/C=C1/CN(C)CO1   reaction energy -3.3 ± 0.6 kcal/mol
  C=CC(=C)O.C=NC   reaction energy +22.0 ± 0.6 kcal/mol
  C=C/C(O)=C\N(C)C   reaction energy +8.5 ± 0.6 kcal/mol
  C=C=C(O)CN(C)C   reaction energy +22.7 ± 0.6 kcal/mol
C[Si](C)(C)/C=C/C(=O)CCC(=O)O
  C[Si](C)(C)/C=C/C1(O)CCC(=O)O1   reaction energy +1.3 ± 0.9 kcal/mol
  C[Si](C)(C)C1CC(=O)CCC(=O)O1   reaction energy +2.6 ± 0.9 kcal/mol
  C[Si](C)(C)/C=C/C(=O)CC=C(O)O   reaction energy +26.4 ± 0.9 kcal/mol
CC(=O)/C=C/c1ccc(F)cc1
  CC(O)=C=Cc1ccc(F)cc1   reaction energy +25.5 ± 0.8 kcal/mol
C=CCCC(=O)/C=C/F
  C=CCOC(=C)/C=C/F   reaction energy +18.8 ± 0.6 kcal/mol
  OC1(/C=C/F)CC=CC1   reaction energy -3.6 ± 0.6 kcal/mol
  CC1CC=C(/C=C/F)O1   reaction energy -5.0 ± 0.6 kcal/mol
  C=CCCC(O)=C=CF   reaction energy +26.9 ± 0.6 kcal/mol
  CC1CCC(=C=CF)O1   reaction energy +14.0 ± 0.6 kcal/mol
  C=CC/C=C(O)/C=C/F   reaction energy +7.7 ± 0.6 kcal/mol
CC(=O)/C=C\N
  C/C(O)=C/C=N   reaction energy +5.8 ± 0.4 kcal/mol
C#C/C=C/C(=O)CCC
  C#C/C=C/C(O)=C/CC   reaction energy +7.7 ± 0.4 kcal/mol
  CCCC1=CC=C=CO1   reaction energy +21.7 ± 0.4 kcal/mol
  C#CCC1CCCC1=O   reaction energy -14.3 ± 0.4 kcal/mol
CC(=O)OCC(=O)/C=C/CC#N
  C=C1OCC(O)(/C=C/CC#N)O1   reaction energy +21.6 ± 0.8 kcal/mol
  CC(=O)OC/C(O)=C/C=C/C#N   reaction energy -1.1 ± 0.8 kcal/mol
  CC(=O)OCC(O)=C=CCC#N   reaction energy +24.1 ± 0.8 kcal/mol
  CC(=O)O/C=C(O)/C=C/CC#N   reaction energy +4.5 ± 0.8 kcal/mol
  C=C(O)OCC(=O)/C=C/CC#N   reaction energy +28.2 ± 0.8 kcal/mol
  CC(=O)OCC(=O)C1=CC[C]N1   reaction energy +32.1 ± 0.9 kcal/mol
C/C=C\C(C)=O
  C=C/C=C(/C)O   reaction energy +7.5 ± 0.2 kcal/mol
  CC1=CC(C)O1   reaction energy +22.6 ± 0.2 kcal/mol
  C=C(O)/C=C\C   reaction energy +11.0 ± 0.2 kcal/mol
  CC1=CCCO1   reaction energy +2.3 ± 0.2 kcal/mol
  CC=C=C(C)O   reaction energy +24.3 ± 0.2 kcal/mol
  C.C=CC=C=O   reaction energy +24.6 ± 0.2 kcal/mol